[R]NC(=O)NN ([1,3] hydrogen shift): calculated barriers against R (gas phase, no zero-point energy; closed-shell steps only; lowest routes found; machine-learned potential, ±0.02 eV)

R = carbamoyl: NNC(=O)NC(N)=O → NN/C(O)=N\C(N)=O

barrier, reaction energy (eV)
- H  2.11  +0.67
- hydroxymethyl  2.24  +0.92
- chloromethyl  1.98  +0.67
- methoxycarbonyl  1.90  +0.67
- difluoromethyl  2.02  +0.63
- silyl  1.98  +0.71
- carbamoyl  1.80  +0.54